Computed reactions and barriers (gas phase, no zero-point energy; relative to separate molecules; machine-learned potential)

NC(=O)[c:1]1cc[cH:2]o1.[PH3:3]>>NC(=O)[C:1]1([PH2:3])C=C[CH2:2]O1
broken P3-H4; formed C1-P3, C2-H4
Ea = 42 ± 1 kcal/mol   ΔE -2 ± 1 kcal/mol

NC(=O)[c:1]1cc[cH:2]o1.[PH3:3]>>NC(=O)[C@@H:1]1C=C[C@@H:2]([PH2:3])O1
broken P3-H4; formed C1-H4, C2-P3
Ea = 45 ± 1 kcal/mol   ΔE -2 ± 1 kcal/mol

N[C:1](c1ccco1)=[O:2].[PH3:3]>>N[C:1](c1ccco1)([OH:2])[PH2:3]
broken P3-H4; formed C1-P3, O2-H4
Ea = 49 ± 1 kcal/mol   ΔE 6 ± 1 kcal/mol

NC(=O)[c:2]1occ[cH:1]1.[PH3:3]>>NC(=O)[C@@H:2]1OC=C[C@H:1]1[PH2:3]
broken P3-H4; formed C1-P3, C2-H4
Ea = 50 ± 2 kcal/mol   ΔE -5 ± 1 kcal/mol

NC(=O)c1c[cH:1][cH:2]o1.[PH3:3]>>NC(=O)C1=C[CH2:1][CH:2]([PH2:3])O1
broken P3-H4; formed C1-H4, C2-P3
Ea = 55 ± 1 kcal/mol   ΔE -4 ± 1 kcal/mol

N[C:1](c1ccco1)=[O:2].[PH3:3]>>N[CH:1](c1ccco1)[O:2][PH2:3]
broken P3-H4; formed C1-H4, O2-P3
Ea = 69 ± 1 kcal/mol   ΔE 2 ± 1 kcal/mol

FC(F)(F)[CH:1]=[O:2].c1cc[cH:4]c([OH:3])c1>>FC(F)(F)[C@H:1]([OH:2])[C@H:4]1C=CC=CC1=[O:3]
broken O3-H5; formed C1-C4, O2-H5
Ea = 19 ± 1 kcal/mol   ΔE -6 ± 1 kcal/mol

FC(F)(F)[CH:1]=[O:2].Oc1c[cH:3]cc[cH:4]1>>OC1=C[C@@H:3]2C=C[C@H:4]1[C@H:1](C(F)(F)F)[O:2]2
formed C1-C4, O2-C3
Ea = 32 ± 1 kcal/mol   ΔE 14 ± 1 kcal/mol

FC(F)(F)[CH:1]=[O:2].Oc1c[cH:4]cc[cH:3]1>>OC1=C[C@H:4]2C=C[C@@H:3]1[O:2][C@H:1]2C(F)(F)F
formed C1-C4, O2-C3
Ea = 36 ± 1 kcal/mol   ΔE 15 ± 1 kcal/mol

FC(F)(F)[CH:1]=[O:2].c1cc[cH:4]c([OH:3])c1>>FC(F)(F)[CH2:1][O:2][CH:4]1C=CC=CC1=[O:3]
broken O3-H5; formed C1-H5, O2-C4
Ea = 51 ± 1 kcal/mol   ΔE 9 ± 1 kcal/mol

O=[CH:1]C(F)(F)F.O[c:2]1cc[cH:3]cc1>>O=[C:1](C(F)(F)F)[C@@H:3]1C=C[C@@H:2](O)C=C1
broken C1-H4; formed C1-C3, H4-C2
Ea = 54 ± 1 kcal/mol   ΔE 10 ± 1 kcal/mol

O=[CH:1]C(F)(F)F.O[c:2]1cc[cH:3]cc1>>O=[C:1](C(F)(F)F)[C:2]1(O)C=C[CH2:3]C=C1
broken C1-H4; formed C1-C2, H4-C3
Ea = 55 ± 1 kcal/mol   ΔE 8 ± 1 kcal/mol